Addition, calculated (electronic energies, gas phase; relative to separate molecules; closed-shell steps only; machine-learned potential, ±0.7 kcal/mol)

barrier in kcal/mol
C=C(C)C=N.CN>>CNC/C(C)=C\N  22.5
N=CC=O.O=COO>>N=CC(O)OOC=O  24.1
CC(=O)O.COC(=O)C=N>>C=C(O)OC(N)C(=O)OC  34.4
BrCC1C=CC1.CC(=N)SN=O>>CC(=N)SNO[C@@H]1C=C[C@H]1CBr  37.6
COC=N.Nc1ccccc1>>CO[C@@H](N)[C@H]1C=CC=CC1=N  43.4
N=CC(F)(F)F.[SiH4]>>FC(F)(F)CN[SiH3]  47.3
C=C/C=C\OC.N=CCCO>>C=CCC(OC)OCCC=N  49.6
Br.COc1ccc(C=N)cc1>>CO[C@@H]1C=CC(C=N)=C[C@H]1Br  52.9
N=CC=O.c1c[nH]cn1>>N=C(C=O)C1C=NCN1  56.6
C=C/C=C\OC.N=CCCO>>C=CC(COC)OCCC=N  62.6